Easiest reactions found, calculated (electronic energies, gas phase; relative to separate molecules; products apart, ions in contact; closed-shell steps only)

From C=C1ON/C(=C\OS)CS1
- N=C1CSC(=O)CC1OS: ΔE = -66 ± 1 kcal/mol   barrier 15 ± 1 kcal/mol
- C=C1ON=C(C=O)CS1.S: ΔE = -21 ± 1 kcal/mol   barrier 21 ± 2 kcal/mol
- C=C1ON[C@H]([C@H]2OS2)CS1: ΔE = 0 ± 1 kcal/mol   barrier 59 ± 1 kcal/mol
- CC12ON1/C(=C\OS)CS2: ΔE = -7 ± 1 kcal/mol   barrier 62 ± 1 kcal/mol

From CN(C#[S+])C(C)(C)C
- C.CC(C)=[N+]1CC1=S: ΔE = +40 ± 1 kcal/mol   barrier 103 ± 2 kcal/mol

From CN[C@@H]1C[C@H](C)C1
- C/N=C/CC(C)C: ΔE = -11 ± 1 kcal/mol   barrier 62 ± 2 kcal/mol
- C=CC.C=CNC: ΔE = +17 ± 1 kcal/mol   barrier 69 ± 2 kcal/mol

From [BH3-][O+]=C=NCCN
- BO/C=N/CCN: ΔE = -32 ± 1 kcal/mol   barrier 11 ± 1 kcal/mol

From COP(C)[C@H]([SiH3])[C@](F)([SiH3])Br
- COP(C)/C=C(\[SiH3])Br.F[SiH3]: ΔE = -23 ± 1 kcal/mol   barrier 31 ± 1 kcal/mol
- Br.COP(C)/C([SiH3])=C(/F)[SiH3]: ΔE = +13 ± 1 kcal/mol   barrier 45 ± 1 kcal/mol
- CO[SiH2][C@](F)(Br)[C@@H]([SiH3])PC: ΔE = -17 ± 1 kcal/mol   barrier 46 ± 1 kcal/mol
- C=P[C@H]([SiH3])[C@](F)([SiH3])Br.CO: ΔE = +40 ± 1 kcal/mol   barrier 66 ± 1 kcal/mol
- COP(C)C([SiH3])C(=[SiH2])Br.F: ΔE = +27 ± 1 kcal/mol   barrier 67 ± 1 kcal/mol
- C.CP1O[SiH2][C@](F)(Br)[C@H]1[SiH3]: ΔE = -39 ± 1 kcal/mol   barrier 69 ± 1 kcal/mol

From C=NBC.CC(N)(O)C#N
- C=[N+]1[BH-](C)N=C1C(C)(N)O: ΔE = -2 ± 1 kcal/mol   barrier 20 ± 1 kcal/mol
- CN1BN=C(C(C)(N)O)C1: ΔE = -42 ± 1 kcal/mol   barrier 53 ± 1 kcal/mol

From CCC(C)CCCBr
- Br.C=CCC(C)CC: ΔE = +21 ± 1 kcal/mol   barrier 57 ± 1 kcal/mol
- C/C=C/C.CCCBr: ΔE = +21 ± 1 kcal/mol   barrier 92 ± 2 kcal/mol

From COCCO[C@H]1CN(C)[C@@H]1C
- C=CO[C@H]1CN(C)[C@@H]1C.CO: ΔE = +11 ± 1 kcal/mol   barrier 73 ± 1 kcal/mol